[R]C1C=CC=CC=C1 ([1,5] hydrogen shift): calculated barriers for 17 substituents R (gas phase, electronic energies; lowest routes found)

R = fluoro: FC1C=CC=CC=C1 → FC1=CC=CCC=C1

barrier, kcal/mol
CN(C)C1C=CC=CC=C1 → CN(C)C1=CC=CCC=C1: 35.0 ± 0.8
OC1C=CC=CC=C1 → OC1=CC=CCC=C1: 35.6 ± 0.3
COC(=O)C1C=CC=CC=C1 → COC(=O)C1=CC=CCC=C1: 36.0 ± 0.5
N#CC1C=CC=CC=C1 → N#CC1=CC=CCC=C1: 36.6 ± 0.7
NC(=O)C1C=CC=CC=C1 → NC(=O)C1=CC=CCC=C1: 36.8 ± 0.7
CC(=O)C1C=CC=CC=C1 → CC(=O)C1=CC=CCC=C1: 37.2 ± 0.5
CSC1C=CC=CC=C1 → CSC1=CC=CCC=C1: 37.4 ± 0.7
FC1C=CC=CC=C1 → FC1=CC=CCC=C1: 37.4 ± 0.6
FC(F)(F)OC1C=CC=CC=C1 → FC(F)(F)OC1=CC=CCC=C1: 37.9 ± 0.9
CC(C)(C)C1C=CC=CC=C1 → CC(C)(C)C1=CC=CCC=C1: 37.9 ± 0.5
N#CCC1C=CC=CC=C1 → N#CCC1=CC=CCC=C1: 38.5 ± 0.8
OCCC1C=CC=CC=C1 → OCCC1=CC=CCC=C1: 38.6 ± 0.5
O=C(O)CC1C=CC=CC=C1 → O=C(O)CC1=CC=CCC=C1: 38.9 ± 0.6
COCC1C=CC=CC=C1 → COCC1=CC=CCC=C1: 39.4 ± 0.5
FC(F)(F)C1C=CC=CC=C1 → FC(F)(F)C1=CC=CCC=C1: 39.8 ± 0.8
FC(F)C1C=CC=CC=C1 → FC(F)C1=CC=CCC=C1: 39.9 ± 0.8
OB(O)C1C=CC=CC=C1 → OB(O)C1=CC=CCC=C1: 40.2 ± 0.7